Calculated reaction path (gas phase, electronic energies; ±3 kJ/mol)

C/C(=C\CN)N(S)CN → C/C(CCN)=N/S.C=N

22
reactant, positions in Å
C 0.3 -0.4 -1.7
C 0.3 -0.3 -0.2
C -0.8 -0.5 0.6
C -2.2 -0.9 0.1
N -2.6 -2.1 0.9
N 1.6 0.0 0.4
S 1.8 -0.1 2.1
C 2.3 1.1 -0.2
N 1.8 2.4 -0.0
H 1.2 -0.9 -2.0
H -0.6 -0.9 -2.0
H 0.3 0.6 -2.1
H -0.7 -0.4 1.7
H -2.9 -0.1 0.4
H -2.2 -1.0 -0.9
H -2.0 -2.9 0.6
H -3.5 -2.4 0.6
H 1.0 0.9 2.5
H 3.3 1.1 0.1
H 2.3 0.9 -1.3
H 1.8 2.7 1.0
H 0.8 2.5 -0.3

22
transition state, 202 kJ/mol above the reactant
C 0.3 -1.0 -1.5
C 0.5 -0.7 -0.1
C -0.4 -0.1 0.7
C -1.9 -0.1 0.3
N -2.6 -1.3 0.9
N 1.8 -0.8 0.3
S 2.4 -0.7 1.9
C 2.1 1.5 -0.3
N 0.9 2.0 -0.2
H 1.2 -1.5 -1.9
H -0.6 -1.7 -1.6
H 0.0 -0.1 -2.1
H -0.3 -0.1 1.8
H -2.4 0.8 0.7
H -2.0 -0.0 -0.8
H -2.1 -2.1 0.5
H -3.5 -1.3 0.6
H 1.5 0.1 2.5
H 2.8 1.4 0.5
H 2.6 1.4 -1.3
H 0.2 1.3 0.4
H 0.5 2.1 -1.1

22
product, 42 kJ/mol relative to the reactant
C 0.0 -1.1 -1.3
C 0.4 -0.8 0.1
C -0.5 0.1 0.9
C -2.0 -0.2 0.6
N -2.4 -1.5 1.1
N 1.6 -1.2 0.5
S 2.3 -0.8 1.9
C 2.5 1.9 -1.0
N 1.3 2.2 -1.3
H 0.8 -1.7 -1.8
H -0.9 -1.7 -1.4
H -0.1 -0.2 -1.9
H -0.4 -0.1 2.0
H -2.6 0.6 1.2
H -2.2 -0.0 -0.4
H -1.8 -2.2 0.7
H -3.3 -1.7 1.0
H 1.5 0.0 2.6
H 2.7 1.1 -0.3
H 3.4 2.4 -1.5
H -0.3 1.1 0.6
H 1.2 2.9 -2.0

Changing bonds at start, saddle and product (Å; atoms numbered as listed): N6-C8 1.47, 2.42, 3.52; N9-H21 1.01, 1.18, 2.71; C3-H21 4.14, 1.59, 1.09


C=CS(=O)(=O)CCC#N → O=S1(=O)CC=C=NCC1

16
reactant, positions in Å
C 0.3 -1.8 1.0
C 0.8 -1.1 -0.3
S 1.0 0.7 -0.2
O 1.7 1.1 -1.3
O 1.5 0.9 1.2
C -0.6 1.4 -0.2
C -1.0 2.1 -1.3
C -1.1 -1.5 1.3
N -2.2 -1.2 1.5
H 0.4 -2.8 0.9
H 0.9 -1.4 1.8
H 0.1 -1.3 -1.1
H 1.8 -1.4 -0.5
H -1.2 1.2 0.7
H -2.0 2.5 -1.3
H -0.3 2.2 -2.1

16
transition state, 240 kJ/mol above the reactant
C -0.0 -1.5 0.6
C 1.1 -1.1 -0.4
S 1.3 0.7 -0.3
O 1.3 1.2 -1.7
O 2.3 1.0 0.6
C -0.3 1.1 0.6
C -1.4 1.2 -0.2
C -1.3 -1.4 0.0
N -2.2 -0.8 -0.4
H 0.2 -2.1 1.4
H -0.2 -0.1 1.1
H 0.9 -1.4 -1.4
H 2.1 -1.5 -0.1
H -0.1 1.7 1.4
H -2.3 1.7 0.2
H -1.4 1.1 -1.3

16
product, 93 kJ/mol relative to the reactant
C -0.0 -1.9 0.2
C 1.2 -1.3 -0.4
S 1.2 0.6 -0.3
O 1.0 1.0 -1.6
O 2.3 1.0 0.5
C -0.3 1.1 0.6
C -1.6 1.0 -0.1
C -1.1 -1.3 -0.1
N -1.9 -0.4 -0.6
H 0.0 -2.5 1.1
H -0.3 0.5 1.6
H 1.3 -1.5 -1.4
H 2.1 -1.6 0.2
H -0.0 2.1 0.9
H -2.4 1.3 0.5
H -1.6 1.6 -1.0

Changing bonds at start, saddle and product (Å; atoms numbered as listed): C1-H11 1.09, 1.59, 2.73; C6-H11 3.77, 1.23, 1.09; C7-N9 4.48, 2.17, 1.48


C=C(Br)C(C)(O)S → C=C(Br)C(C)=S.O (loss of water)

14
reactant, positions in Å
C 0.9 0.4 -1.8
C 0.2 -0.4 -0.9
Br 0.1 -2.2 -1.4
C -0.4 -0.0 0.4
C 0.4 -0.6 1.6
O -1.7 -0.5 0.5
S -0.4 1.8 0.7
H 1.3 0.0 -2.7
H 1.0 1.5 -1.5
H 1.4 -0.2 1.6
H -0.1 -0.4 2.5
H 0.4 -1.7 1.5
H -2.2 -0.3 -0.3
H -1.0 2.1 -0.4

14
transition state, 155 kJ/mol above the reactant
C 1.1 0.5 -1.8
C 0.4 -0.3 -1.0
Br -0.0 -2.1 -1.4
C -0.2 0.2 0.4
C 0.3 -0.6 1.5
O -1.7 -0.1 0.3
S -0.3 2.0 0.6
H 1.5 0.0 -2.7
H 1.3 1.5 -1.6
H 1.4 -0.3 1.7
H -0.2 -0.3 2.4
H 0.2 -1.6 1.4
H -2.0 -0.4 -0.5
H -1.8 1.1 0.4

14
product, 20 kJ/mol relative to the reactant
C 1.2 0.7 -1.9
C 0.7 -0.0 -0.9
Br 0.4 -1.9 -1.2
C 0.4 0.5 0.5
C 0.5 -0.5 1.6
O -2.7 -0.7 0.2
S 0.0 2.1 0.7
H 1.5 0.3 -2.8
H 1.4 1.8 -1.7
H 1.4 -1.1 1.6
H 0.4 0.1 2.6
H -0.4 -1.1 1.6
H -2.3 -1.0 -0.6
H -2.6 0.3 0.0

Changing bonds at start, saddle and product (Å; atoms numbered as listed): C4-O6 1.41, 1.58, 3.29; S7-H14 1.34, 1.75, 3.27; O6-H14 2.90, 1.14, 0.96